Calculated barriers for different R in [R]C=CN=[N+]=[N-] (gas phase, electronic energies; products apart; closed-shell steps only; lowest routes found; machine-learned potential, ±2 kJ/mol)

R = carbamoyl: [N-]=[N+]=N/C=C/C(N)=O → C#CC(N)=O.[N-]=[N+]=N

barrier, reaction energy (kJ/mol)
- carbamoyl  272  +166
- 4-aminophenyl  246  +138
- 4-fluorophenyl  251  +140
- cyanomethyl  270  +152
- carboxy  284  +176
- phenyl  251  +140
- dimethylamino  264  +156